Partners for C=C(C)CN=C=N: lowest calculated barriers found (gas phase, no zero-point energy; relative to separate molecules; ±0.6 kcal/mol)

| partner | products | barrier (kcal/mol) | reaction energy (kcal/mol) |
|---|---|---|---|
| hydrogen bromide | C=C(C)CNC(=N)Br | 8 | -21 |
| cyclopentadiene | C[C@@]1(CN=C=N)C[C@@H]2C=C[C@H]1C2 | 20 | -27 |
| hydrogen sulfide | C=C(C)C/N=C(/N)S | 27 | -21 |
| hydrogen cyanide | C=C(C)CN(C#N)C=N | 27 | -17 |
| vinyl alcohol | CC(C)(CC=O)CN=C=N | 28 | -33 |
| water | C=C(C)C/N=C(/N)O | 38 | -22 |
| acetic acid | C/C(=C\N=C=N)CC(C)(O)O | 39 | -5 |